[R]CC(=O)Cl with phosphine: computed barriers against R (gas phase, electronic energies; relative to separate molecules; lowest routes found; machine-learned potential)

R = allyl: C=CCCC(=O)Cl.P → C=CCCC(=O)[PH3]Cl

R,barrier / eV,reaction energy / eV
acetamido,0.62 ± 0.03,+0.26 ± 0.03
dimethylamino,0.79 ± 0.02,+0.27 ± 0.02
fluoro,0.81 ± 0.02,+0.44 ± 0.02
cyclopropyl,0.87 ± 0.02,+0.43 ± 0.02
cyano,0.92 ± 0.02,+0.39 ± 0.02
oxiranyl,0.94 ± 0.03,+0.54 ± 0.02
fluoromethyl,0.94 ± 0.02,+0.45 ± 0.02
H,0.95 ± 0.02,+0.54 ± 0.02
allyl,0.98 ± 0.02,+0.46 ± 0.02
2-oxopropyl,0.99 ± 0.03,+0.50 ± 0.03
trifluoromethoxy,0.99 ± 0.03,+0.59 ± 0.03